Calculated relative energies of isomers, kcal/mol (gas phase, electronic energies; best shapes found; from a machine-learned potential)

N#CCNCC(=N)/N=C/N  0
N=CNC1(N)CNC=C=N1  44 ± 1
N/C=N/C1(N)CNC=C=N1  46 ± 1

CC1=CC(=O)CCN1  0
CCNC(C)=C=C=O  31 ± 1
CC1=C=C(O)CCN1  50 ± 1
CC1=C=C([O-])CC[NH2+]1  75 ± 1

CC(=O)CC(=N)F  0
CC(=O)C(=N)CF  9 ± 1
CC(=O)/C(N)=C\F  13 ± 1
C=C(O)C(=N)CF  21 ± 1
CC1(O)N=C1CF  42 ± 1

C[C@H]1C(N)=CC[C@@H]2C[C@@]21O  0
CC1C(N)=CCOC12CC2  9 ± 1
C=C/C(N)=C(/C)C1(O)CC1  20 ± 1
C=C[C@H](N)[C@@]1(C)OC12CC2  42 ± 1

CC1(F)CCCO1  0
FC1CCCOC1  11 ± 1
C=C(F)CCCO  22 ± 1

CC[C@@H](C)[C@@H]1CCC[Si@H]1F  0
CC[C@H]1C[C@@H](C)C[C@@H]1[SiH2]F  5 ± 1
C=CC[C@H]([SiH2]F)[C@H](C)CC  25 ± 1

CC1=C(O)[SiH2]SCCC1  0
CCC/C(C)=C(/O)[SiH]=S  7 ± 1
C=CC/C(C)=C(/O)[SiH2]S  16 ± 1
C=CS[SiH2]C(O)C(=C)C  26 ± 1
C/C(CCC=S)=C(\O)[SiH3]  41 ± 1

CN1C[C@](C)(O)O[C@]1(C)O  0
CC(=O)CN(C)C(C)(O)O  7 ± 1
C=C(O)CN(C)C(C)(O)O  20 ± 1

CC1S/C1=C/OC[SiH3]  0
CC(S)C#COC[SiH3]  17 ± 1
CC(S)/C=[C-]/[O+]=C/[SiH3]  52 ± 1
CC([S-])C=C=[O+]C[SiH3]  57 ± 2

C[C@]1(F)[C@@H]2OCP1S2  0
C[C@@]1(F)P=CO[C@@H]1S  7 ± 1
C/C(F)=C\OCP=S  16 ± 1
C/C(F)=P\COC=S  22 ± 1